Computed activation energies (gas phase, electronic energies)

{"reactant": "CC(Br)=C=COC(C)F", "reactions_kcal_mol": [{"product": "Br.C=C=C=COC(C)F", "barrier": 42.1, "error": 0.7, "type": "loss of hydrogen bromide"}, {"product": "C#CC(C)Br.CC(=O)F", "barrier": 50.5, "error": 0.6}, {"product": "C/C(Br)=C\\C=O.C=CF", "barrier": 53.3, "error": 0.7}, {"product": "C/C(Br)=C/C=O.C=CF", "barrier": 54.3, "error": 0.7}, {"product": "C=COC=C=C(C)Br.F", "barrier": 57.5, "error": 0.6, "type": "loss of hydrogen fluoride"}, {"product": "C#CC(C)(F)Br.CC=O", "barrier": 60.2, "error": 0.7, "type": "loss of acetaldehyde"}, {"product": "C#C[C@@](C)(Br)O[C@H](C)F", "barrier": 72.6, "error": 0.6, "type": "[1,3] shift of a group"}, {"product": "C=CF.CC(Br)=C=CO", "barrier": 74.1, "error": 0.6}]}

{"reactant": "CC1(S)CCCCS1", "reactions_kcal_mol": [{"product": "CC(=S)CCCCS", "barrier": 44.7, "error": 0.6}, {"product": "C=C1CCCCS1.S", "barrier": 55.9, "error": 0.6, "type": "loss of hydrogen sulfide"}, {"product": "CC1=CCCCS1.S", "barrier": 60.4, "error": 0.6, "type": "loss of hydrogen sulfide"}, {"product": "C=C(S)CCCCS", "barrier": 75.6, "error": 2.1}, {"product": "C=CCCC(C)(S)S", "barrier": 83.4, "error": 2.1}, {"product": "CCCCSC(C)=S", "barrier": 84.2, "error": 0.6}]}